Calculated barriers (gas phase, electronic energies; closed-shell steps only; from a machine-learned potential)

# NCC1(O)CP1O

| product | barrier (kJ/mol) | kind |
|---|---|---|
| NCC(=O)CPO | 208 ± 9 |  |
| C=C(CN)P=O.O | 217 ± 2 | loss of water |
| CP(O)C(=O)CN | 227 ± 2 |  |
| N/C=C(\O)CPO | 251 ± 9 |  |
| CC(O)(CN)P=O | 268 ± 2 |  |

# C=C[C@@](C)(CS)[C@H](C)F

| product | barrier (kJ/mol) | kind |
|---|---|---|
| C/C=C(\C)C(C)F.C=S | 177 ± 3 |  |
| C[C@H](F)[C@]1(C)CS[C@H]1C | 216 ± 9 |  |
| C/C=C(\C)CS.C=CF | 262 ± 3 |  |
| C=CC(C)(C=C)CS.F | 271 ± 3 | loss of hydrogen fluoride |
| C=S.CC(F)C1(C)CC1 | 322 ± 3 |  |
| C=C[C@H](C)[C@H](C)F.C=S | 347 ± 3 |  |
| C[C@H]1C[C@H](F)[C@]1(C)CS | 424 ± 3 |  |
| C[C@@]1(CS)CCC[C@@H]1F | 442 ± 3 |  |

# FC#CC1=NCNCO1

| product | barrier (kJ/mol) | kind |
|---|---|---|
| C=NCNC(=O)C#CF | 202 ± 3 |  |
| O=CNCN=C=C=CF | 279 ± 3 |  |
| C=NC1=C=C(F)NCO1 | 351 ± 3 | [1,5] shift of a group |
| C=NC(C#CF)OC=N | 372 ± 3 |  |

# C1=C2SN2N1

| product | barrier (kJ/mol) | kind |
|---|---|---|
| N=CC1=NS1 | 33 ± 2 | ring opening |

# NOC1CC2(CC2)O1

| product | barrier (kJ/mol) | kind |
|---|---|---|
| C=CON.O=C1CC1 | 207 ± 3 | retro-[2+2] cycloaddition |
| C=C1CC1.NOC=O | 252 ± 3 | retro-[2+2] cycloaddition |

# C=N/C=C(\N)CF

| product | barrier (kJ/mol) | kind |
|---|---|---|
| NC1(CF)C=NC1 | 245 ± 2 | ring closure (ring of 4) |
| FCC1C=NCN1 | 339 ± 2 |  |
| C/N=C/C(N)=C\F | 391 ± 2 | [1,5] hydrogen shift |